Computed activation energies (gas phase, no zero-point energy; relative to separate molecules; ±0.7 kcal/mol)

C#CCC=N.O=P(O)(O)O

| product | barrier (kcal/mol) | kind |
|---|---|---|
| C#CCC(N)OP(=O)(O)O | -2.9 | addition |
| C#C/C=C/NP(O)(O)(O)O | 40.6 | addition |
| C#CCCNOP(=O)(O)O | 64.3 | addition |